Loss of methane: 13 computed examples (electronic energies, gas phase; products apart; closed-shell steps only)

(barrier, reaction energy; eV)
CC(=N)[C@H](N)[C@](C)(F)[C@@H](C)F>>C.C[C@@H](F)[C@@](C)(F)[C@@H](N)C#N  4.49 ± 0.03  0.39 ± 0.03
C=C[C@H]1CCOC[C@@H]1[C@H](C)O>>C.C=C[C@H]1CCOC[C@@H]1C=O  4.10 ± 0.02  0.50 ± 0.02
C[C@H]1CN1[C@H](C)N>>C.CC1CN1C=N  3.91 ± 0.09  0.59 ± 0.02
CC(C)C(C(=O)O)C(C)(C)O>>C.CC(=O)C(C(=O)O)C(C)C  3.89 ± 0.02  0.39 ± 0.02
CCCC(C)(O)CO>>C.CCCC(=O)CO  3.66 ± 0.01  0.30 ± 0.01
CC1(/N=C/CF)C=CNC1>>C.FC/C=N/C1=CC=NC1  3.42 ± 0.03  0.50 ± 0.03
C[C@H](C[C@](C)(O)C=N)N(C)O>>C.CC(CC(=O)C=N)N(C)O  4.33 ± 0.03  0.57 ± 0.03
CC(=C(O)O)C(C)O>>C.C/C(=C\O)C(=O)O  2.43 ± 0.01  -0.33 ± 0.01
CC12CCCN=C1C2>>C.C1=NC2=C(CC1)C2  4.27 ± 0.03  1.66 ± 0.02
C[C@H]1C[C@](C)(F)C=CN1>>C.CC1CC(F)=CC=N1  3.78 ± 0.03  0.96 ± 0.03
C/C(=C/O)C(C)P>>C.C/C(C=O)=C/P  3.01 ± 0.02  0.42 ± 0.02
CN/C=C(/N)S>>C.N=CC(N)=S  2.74 ± 0.02  -0.44 ± 0.02
CC(=C(O)O)C(C)O>>C.C/C(=C/O)C(=O)O  2.75 ± 0.01  -0.59 ± 0.01